Lowest calculated barriers found (gas phase, no zero-point energy; from a machine-learned potential)

Reactant: SC12CN(CCO1)C2
Product: OCCN1CC(=S)C1
Barrier: 158 ± 2 kJ/mol
Reaction energy: -10 ± 2 kJ/mol

Reactant: SC12CN(CCO1)C2
Product: CN1CCOC(=S)C1
Barrier: 263 ± 2 kJ/mol
Reaction energy: -101 ± 2 kJ/mol

Reactant: SC12CN(CCO1)C2
Product: OCCN1C=C(S)C1
Barrier: 291 ± 9 kJ/mol
Reaction energy: +22 ± 2 kJ/mol